Calculated reaction energies (electronic energies, gas phase; relative to separate molecules; products apart, ions in contact; closed-shell steps only; machine-learned potential, ±0.03 eV)

reaction, reaction energy (eV)
C=C1CC1(C)Cl.CCC(O)=C=N>>CC[C@@](O)(C#N)C[C@@H]1C[C@@]1(C)Cl  -2.89
C=C1CC1(C)Cl.CCC(O)=C=N>>CCC(=O)C(=N)[C@@]1(C)C[C@]1(C)Cl  -2.84
CC1NCCN=C1C(=O)Cl>>CC1NCCN=C1Cl.[C-]#[O+]  0.26
CC1NCCN=C1C(=O)Cl>>CC1[NH2+]CC=N/C1=C(\[O-])Cl  1.36
CC1NCCN=C1C(=O)Cl>>CC1=[NH+]CCN=C1C([O-])Cl  2.04
CC1NCCN=C1C(=O)Cl>>C/C=N/CCN=C=C(O)Cl  1.96
CC1NCCN=C1C(=O)Cl>>C=N[C@@H](C)[C@H](N=C)C(=O)Cl  0.87
CC1NCCN=C1C(=O)Cl>>C=NC(C)/C(=N\C)C(=O)Cl  0.88
OC[C@@]1(O)CC[C@](F)(Cl)O1>>Cl.O=C(F)CCC(=O)CO  0.15
OC[C@@]1(O)CC[C@](F)(Cl)O1>>O=C(CO)CCC(O)(F)Cl  0.14
OC[C@@]1(O)CC[C@](F)(Cl)O1>>Cl.OCC1(O)CC=C(F)O1  1.08
OC[C@@]1(O)CC[C@](F)(Cl)O1>>O/C=C(\O)CCC(O)(F)Cl  0.57
OC[C@@]1(O)CC[C@](F)(Cl)O1>>F.OCC1(O)CC=C(Cl)O1  0.95
OC[C@@]1(O)CC[C@](F)(Cl)O1>>O.O/C=C1/CCC(F)(Cl)O1  0.91
CCC(Br)C(=O)C(C)(C)N>>Br.C/C=C/C(=O)C(C)(C)N  0.80
CCC(Br)C(=O)C(C)(C)N>>CC(C)=[NH2+].CCC=C=O.[Br-]  0.95
CCC(Br)C(=O)C(C)(C)N>>C=C(C)C(=O)C(Br)CC.N  0.75
CCC(Br)C(=O)C(C)(C)N>>CC/C(Br)=C(\O)C(C)(C)N  0.48
CCC(Br)C(=O)C(C)(C)N>>CC(C)=N.CCCBr.[C-]#[O+]  0.93
CCC(Br)C(=O)C(C)(C)N>>C=C(C)N.CCC(Br)C=O  1.13